Easiest reactions found, calculated (electronic energies, gas phase; reactants and products apart; closed-shell steps only; from a machine-learned potential)

CNC/C(C)=C(\C)NN
→ C=C(CNC)C(C)=N.N: activation energy 2.23 ± 0.09 eV, ΔE = -0.68 ± 0.03 eV  (loss of ammonia)

---

CCC#CNN.N=C(N)C=O
→ CCC(=C=NN)C(N)(N)C=O: activation energy 0.55 ± 0.03 eV, ΔE = -1.05 ± 0.03 eV  (addition)

---

CCN(C)OC(=C=S)N=O
→ C/C=N/C.O=NC(=O)C=S: activation energy 1.25 ± 0.09 eV, ΔE = -1.08 ± 0.09 eV
→ C=NCC.O=NC(=O)C=S: activation energy 1.29 ± 0.09 eV, ΔE = -0.90 ± 0.09 eV

---

C#C[C@H](C)[C@@H](C)Cl
→ C=C=CC.C=CCl: activation energy 2.78 ± 0.02 eV, ΔE = +1.19 ± 0.02 eV

---

C=C(/C=C(\C)O)CP(C)C
→ C=C(C)/C=C(\C)O.C=PC: activation energy 2.01 ± 0.03 eV, ΔE = +1.25 ± 0.03 eV
→ C=C(CC(C)=O)CP(C)C: activation energy 2.33 ± 0.03 eV, ΔE = -0.48 ± 0.03 eV  ([1,3] hydrogen shift)
→ CC(O)/C=C1\CCP(C)C1: activation energy 3.17 ± 0.09 eV, ΔE = -0.47 ± 0.03 eV
→ C=C(O)[C@H]1C[C@@H]1CP(C)C: activation energy 3.26 ± 0.09 eV, ΔE = +0.30 ± 0.03 eV
→ CP(C)CC1=CC(=O)CC1.[H][H]: activation energy 3.76 ± 0.03 eV, ΔE = +0.04 ± 0.03 eV  (loss of hydrogen)
→ C.C=C(C=C=O)CP(C)C: activation energy 3.90 ± 0.03 eV, ΔE = +0.50 ± 0.03 eV  (loss of methane)
→ C=C1CP(C)C[C@H]1[C@@H](C)O: activation energy 4.27 ± 0.03 eV, ΔE = -0.50 ± 0.03 eV

---

C=C=C(C)C1=NC(N)C1
→ C=C=C(C)C(=C)/N=C/N: activation energy 1.20 ± 0.03 eV, ΔE = -0.41 ± 0.03 eV  (ring opening)
→ C#C/C(C)=C1/CC(N)N1: activation energy 1.92 ± 0.03 eV, ΔE = +0.13 ± 0.03 eV  ([1,5] hydrogen shift)
→ C=C=C(C)C#N.C=CN: activation energy 2.35 ± 0.03 eV, ΔE = +0.21 ± 0.03 eV  (retro-[2+2] cycloaddition)
→ C=C=C(C)C(=N)CC=N: activation energy 2.95 ± 0.03 eV, ΔE = -0.32 ± 0.03 eV

---

CCCC(=O)C1=CCC1=N
→ C=CC(=C=N)C(=O)CCC: activation energy 1.55 ± 0.03 eV, ΔE = -0.04 ± 0.03 eV  (ring opening)
→ CCCC(O)=C=CCC#N: activation energy 2.01 ± 0.03 eV, ΔE = +0.15 ± 0.03 eV
→ CCCC(=O)/C=C/CC#N: activation energy 3.57 ± 0.03 eV, ΔE = -0.96 ± 0.03 eV

---

CC1OC=CS1.O=C=C=NCS
→ C[C@H]1O[C@H](SCN=C=C=O)CS1: activation energy 1.66 ± 0.04 eV, ΔE = -0.94 ± 0.04 eV  (addition)

---

CC1=C(Br)[C@H](C)S[C@@H]1C
→ C=C/C(C)=C(/Br)C(C)S: activation energy 3.09 ± 0.09 eV, ΔE = +0.95 ± 0.03 eV

---

CC#CSC(Cl)(OC)OC
→ COC(Cl)(OC)C(C)=C=S: activation energy 2.12 ± 0.03 eV, ΔE = -0.67 ± 0.03 eV  ([1,3] shift of a group)
→ CC#CSC(=O)Cl.COC: activation energy 3.09 ± 0.03 eV, ΔE = +0.10 ± 0.03 eV
→ CC(C)=C=S.COC(=O)Cl: activation energy 3.11 ± 0.09 eV, ΔE = -1.15 ± 0.03 eV

---

CCC(=O)C12[BH2-][NH+]1C2C
→ BN1[C@H](C)[C@H]1C(=O)CC: activation energy 2.52 ± 0.03 eV, ΔE = -0.80 ± 0.03 eV

---

C/C(=C/O)C1(C=O)CCC1
→ C[C@]1(C=O)[C@@H](O)C12CCC2: activation energy 0.80 ± 0.02 eV, ΔE = +0.35 ± 0.02 eV
→ CC1=COC(O)C12CCC2: activation energy 1.69 ± 0.02 eV, ΔE = -0.22 ± 0.02 eV
→ CCC/C(C=O)=C(\C)C=O: activation energy 2.10 ± 0.02 eV, ΔE = -0.58 ± 0.02 eV
→ C=C1[C@H](O)[C@@H](O)C12CCC2: activation energy 2.90 ± 0.02 eV, ΔE = +0.75 ± 0.02 eV